Computed reactions, easiest found (gas phase, no zero-point energy; products apart; from a machine-learned potential, ±0.6 kcal/mol)

reactant: CS[C@@H](CS)N[C@@H](C)O
product: CC=O.CSC(N)CS
reaction energy: +11.4 kcal/mol
barrier: 40.0 kcal/mol

reactant: CS[C@@H](CS)N[C@@H](C)O
product: [CH2-][C@@H](O)[NH2+][C@H](CS)SC
reaction energy: +65.3 kcal/mol
barrier: 70.1 kcal/mol

reactant: CS[C@@H](CS)N[C@@H](C)O
product: C=C(NC(C)O)SC.S
reaction energy: +14.0 kcal/mol
barrier: 77.2 kcal/mol

reactant: CS[C@@H](CS)N[C@@H](C)O
product: C=S.CSCNC(C)O
reaction energy: +28.3 kcal/mol
barrier: 79.1 kcal/mol

reactant: C=C=C(C)OC(=O)Br
product: CC#CCBr.O=C=O
reaction energy: -21.1 kcal/mol
barrier: 37.0 kcal/mol

reactant: C=C=C(C)OC(=O)Br
product: CC#CCOC(=O)Br
reaction energy: -2.5 kcal/mol
barrier: 37.2 kcal/mol

reactant: C=C=C(C)OC(=O)Br
product: C=C=C=C.O=C(O)Br
reaction energy: +22.0 kcal/mol
barrier: 50.8 kcal/mol

reactant: C=C/C(Cl)=C(/C)O
product: C/C=C(/Cl)C(C)=O
reaction energy: -8.8 kcal/mol
barrier: 25.0 kcal/mol

reactant: C=C/C(Cl)=C(/C)O
product: CC1(O)CC=C1Cl
reaction energy: +9.0 kcal/mol
barrier: 52.7 kcal/mol

reactant: C=C/C(Cl)=C(/C)O
product: C=C(O)/C(Cl)=C\C
reaction energy: +2.2 kcal/mol
barrier: 68.6 kcal/mol

reactant: C=C/C(Cl)=C(/C)O
product: C=C=C(Cl)C=C.O
reaction energy: +31.4 kcal/mol
barrier: 89.0 kcal/mol

reactant: CC(C)=CC(=N)[SiH3]
product: C=C(C)/C=C(\N)[SiH3]
reaction energy: -1.0 kcal/mol
barrier: 40.9 kcal/mol

reactant: CC(C)=CC(=N)[SiH3]
product: CC1(C)C=C([SiH3])N1
reaction energy: +12.7 kcal/mol
barrier: 51.7 kcal/mol

reactant: CC(C)=CC(=N)[SiH3]
product: CC(C)C1[SiH2]C1=N
reaction energy: +18.7 kcal/mol
barrier: 56.6 kcal/mol

reactant: C[C@@]12NC=C=N[Si@@H]1ON2
product: CC1=[NH+][SiH]([O-])N=C=CN1
reaction energy: -75.5 kcal/mol
barrier: 23.0 kcal/mol

reactant: C[C@@]12NC=C=N[Si@@H]1ON2
product: CC1=NC=C=N[SiH]1ON
reaction energy: -18.3 kcal/mol
barrier: 53.1 kcal/mol

reactant: C=CC1CN=C1Cl
product: C=C/C=C(\Cl)N=C
reaction energy: -7.4 kcal/mol
barrier: 31.5 kcal/mol

reactant: C=CC1CN=C1Cl
product: C=C/C=C(/Cl)N=C
reaction energy: -7.0 kcal/mol
barrier: 36.0 kcal/mol

reactant: C=CC1CN=C1Cl
product: C[C@@H]1[C@@H]2C=N[C@]12Cl
reaction energy: +23.0 kcal/mol
barrier: 70.6 kcal/mol

reactant: CNC1=C(O)[C@@H](C)[C@H](C)C1
product: C[NH2+]C1=C([O-])[C@@H](C)[C@H](C)C1
reaction energy: +20.1 kcal/mol
barrier: 21.6 kcal/mol

reactant: CNC1=C(O)[C@@H](C)[C@H](C)C1
product: C/N=C1\C[C@@H](C)[C@H](C)[C@@H]1O
reaction energy: -2.9 kcal/mol
barrier: 59.5 kcal/mol

reactant: CNC1=C(O)[C@@H](C)[C@H](C)C1
product: CCC(C)CC(=C=O)NC
reaction energy: +21.4 kcal/mol
barrier: 88.5 kcal/mol

reactant: CNC1=C(O)[C@@H](C)[C@H](C)C1
product: CNC1=C=C(C)C(C)C1.O
reaction energy: +51.9 kcal/mol
barrier: 106.0 kcal/mol

reactant: C#CC[C@@H](N)[C@@H](C)N
product: C=C=C.CC(N)C=N
reaction energy: +20.4 kcal/mol
barrier: 53.7 kcal/mol

reactant: C#CC[C@@H](N)[C@@H](C)N
product: C#CC[C-](N)C(C)[NH3+]
reaction energy: +63.4 kcal/mol
barrier: 68.5 kcal/mol

reactant: C#CC[C@@H](N)[C@@H](C)N
product: C#CCC(N)C=C.N
reaction energy: +18.5 kcal/mol
barrier: 69.2 kcal/mol